Calculated barriers (gas phase, no zero-point energy; relative to separate molecules; closed-shell steps only; ±0.7 kcal/mol)

Start: C=P.O=C1C=CC(=O)C(OC(F)(F)F)=C1

| product | barrier (kcal/mol) | kind |
|---|---|---|
| C=PC1CC(=O)C=C(OC(F)(F)F)C1=O | 26.3 | addition |
| O=C1C=C(OC(F)(F)F)C2=CC1PCO2 | 38.8 | [4+2] cycloaddition |

* * *

Start: CC(=S)C=O.CCC1=C(C)N1

| product | barrier (kcal/mol) | kind |
|---|---|---|
| CCC1=C(C)N1C(O)C(C)=S | 17.4 | addition |

* * *

Start: CCNC1=C(C)CCS1

| product | barrier (kcal/mol) | kind |
|---|---|---|
| CCN=C=C(C)CCS | 64.5 |  |
| C/C=C(/C)C(=S)NCC | 67.7 |  |
| CCNC1=C(C)[CH-]C[SH+]1 | 68.2 | hydrogen shift |
| CCN/C=C(\C)CC=S | 80.3 |  |